Substituent effects on [R]CCF (loss of hydrogen fluoride), computed (gas phase, no zero-point energy; products apart; closed-shell steps only; lowest routes found; from a machine-learned potential, ±0.018 eV)

R = cyclopropyl: FCCC1CC1 → C=CC1CC1.F

R,barrier relative to R = H / eV,reaction energy / eV
formyl,-0.20,0.44
acetyl,-0.19,0.51
trimethylsilyl,-0.18,0.60
dihydroxyboryl,-0.18,0.63
methoxycarbonyl,-0.16,0.52
isopropenyl,-0.14,0.37
silyl,-0.14,0.59
carbamoyl,-0.13,0.56
dimethylphosphino,-0.12,0.56
vinyl,-0.11,0.38
2-hydroxyethyl,-0.11,0.54
4-pyridyl,-0.09,0.47
4-cyanophenyl,-0.09,0.46
4-(trifluoromethyl)phenyl,-0.08,0.47
phenyl,-0.08,0.48
4-methylphenyl,-0.08,0.48
4-chlorophenyl,-0.08,0.47
tert-butyl,-0.07,0.52
4-aminophenyl,-0.06,0.47
2-furyl,-0.05,0.42
propynyl,-0.04,0.48
cyclobutyl,-0.04,0.54
2-thienyl,-0.04,0.42
cyclopropyl,-0.04,0.52
aminomethyl,-0.04,0.59
ethynyl,-0.03,0.49
cyano,-0.03,0.52
isopropyl,-0.03,0.56
methylthio,-0.02,0.45
nitro,-0.02,0.55
hydroxymethyl,-0.01,0.61
ethyl,-0.01,0.57
methylsulfonyl,-0.01,0.67
allyl,0.00,0.58
methyl,0.00,0.56
2-oxopropyl,0.00,0.64
oxiranyl,0.00,0.56
H,0.00,0.68
dimethylamino,0.00,0.28
methylsulfinyl,0.01,0.57
methoxymethyl,0.01,0.64
carboxymethyl,0.02,0.64
chloromethyl,0.02,0.62
benzyl,0.02,0.60
mercapto,0.03,0.54
trifluoromethyl,0.04,0.64
propargyl,0.06,0.61
amino,0.06,0.36
acetamido,0.06,0.45
difluoromethyl,0.07,0.66
methoxy,0.08,0.31
cyanomethyl,0.08,0.60
chloro,0.15,0.56
hydroxy,0.15,0.40
phenoxy,0.15,0.45
bromo,0.15,0.62
acetoxy,0.17,0.52
trifluoromethoxy,0.17,0.51
fluoro,0.22,0.49
(R = H: 2.74 eV)